Calculated reactions, lowest barriers found (gas phase, electronic energies; products apart; ±0.5 kcal/mol)

reaction, barrier, reaction energy (kcal/mol)
N[C@@H](O)[C@]1(O)CN1 -> NCC(=O)C(N)O | 43.2 | -18.0
N[C@@H](O)[C@]1(O)CN1 -> N.O=CC1(O)CN1 | 45.9 | 13.6
N[C@@H](O)[C@]1(O)CN1 -> N=CC1(O)CN1.O | 60.3 | 14.7
N[C@@H](O)[C@]1(O)CN1 -> CNC(=O)C(N)O | 72.8 | -33.9